Lowest calculated barriers found (gas phase, no zero-point energy; products apart; closed-shell steps only)

Reactions of CCCOCF
  C=CC.OCF   barrier 3.04 ± 0.02 eV   reaction energy +0.82 ± 0.02 eV
  CCC.O=CF   barrier 3.68 ± 0.02 eV   reaction energy -0.17 ± 0.02 eV
  CCC=O.CF   barrier 3.93 ± 0.02 eV   reaction energy +0.51 ± 0.02 eV


Reactions of CC(C)=C=C1PC[C@@H](C)[C@H]1C
  CC(C)=C1[C@@H]2[C@H](C)[C@H](C)CP12   barrier 2.23 ± 0.09 eV   reaction energy -0.27 ± 0.03 eV
  C=CC(C)CPC#CC(C)C   barrier 2.81 ± 0.03 eV   reaction energy +0.94 ± 0.03 eV


Reactions of CC1=COC(C)(C)C1OC=O
  CC1=CC(C)(C)OC1.O=C=O   barrier 2.01 ± 0.02 eV   reaction energy -0.57 ± 0.02 eV
  CC1(C)[C@@H](OC=O)[C@@]1(C)C=O   barrier 2.51 ± 0.02 eV   reaction energy +0.69 ± 0.02 eV
  C/C(C=O)=C(\OC=O)C(C)C   barrier 3.01 ± 0.02 eV   reaction energy +0.29 ± 0.02 eV
  CC1=COC(C)(C)C1O.[C-]#[O+]   barrier 3.12 ± 0.02 eV   reaction energy +0.53 ± 0.02 eV
  CC(C)=C(OC=O)C(C)C=O   barrier 3.23 ± 0.02 eV   reaction energy +0.40 ± 0.02 eV
  CC1(C)OC=C(CC=O)C1O   barrier 4.36 ± 0.02 eV   reaction energy +0.58 ± 0.02 eV
  C=C=COC(C)(C)COC=O   barrier 5.31 ± 0.02 eV   reaction energy +1.82 ± 0.02 eV